Hydrogen transfer between molecules: 4 computed examples (electronic energies, gas phase; relative to separate molecules; products in contact)

barrier, reaction energy in kcal/mol
O=C/C=C\CF.[CH2-][S+](C)C | C[S+](C)C.[O-]C=C=CCF | 27.6 ± 0.7 | +11.7 ± 0.7
CC1=C(N=S)N(C)O1.CNCOC=N | C=C1ON(C)/C1=N/[S-].CNCOC=[NH2+] | 22.0 ± 2.2 | +3.4 ± 2.2
CC1(N=S)N=N1.O=C(Br)CNO | CC1(N[S-])N=N1.O=C(Br)/C=[NH+]\O | 25.7 ± 2.2 | +3.9 ± 2.2
C=CCC(=O)OC(C)=O.[CH2-][S+](C)C | C=C/C=C(\[O-])OC(C)=O.C[S+](C)C | 11.9 ± 0.9 | -10.8 ± 0.9